Computed reactions and their energies (gas phase, electronic energies; products apart; ±0.5 kcal/mol)

Reactions of CS[C@H]1O[C@H]1CCl
→ CSCC(=O)CCl: energy change -24.5 kcal/mol
→ C=COC(Cl)SC: energy change -2.4 kcal/mol
→ CSC(O)/C=C/Cl: energy change -11.9 kcal/mol
→ CSC(O)/C=C\Cl: energy change -10.7 kcal/mol
→ COC(C=S)CCl: energy change -0.8 kcal/mol
→ C=C1OC1SC.Cl: energy change 23.3 kcal/mol